Ring opening, calculated (gas phase, no zero-point energy; closed-shell steps only; ±0.6 kcal/mol)

(reaction energy; kcal/mol)
- CC1=CPC(C)(C)N1 → CC(C)=[NH+][C-](C)C=P: +37.6
- N#CC1C=CNC1 → C=[NH+][CH-]/C=C/C#N: +32.7
- CC[C@](Cl)(ON)[C@@H]1N[C@@H]1C → C[CH-]/[NH+]=C/C(Cl)(CC)ON: +17.9
- C/C=C(\OBr)C1NO1 → C/C=C(/C=[NH+]/[O-])OBr: -11.2
- CC(C)CC1CN1 → [CH2-]/[NH+]=C\CC(C)C: +20.5
- CC[C@H](C)C1=CO[C@]1(C)CF → CCC(C)/C(C=O)=C(\C)CF: -17.6
- NOC1(Cl)CS1 → [CH2-]/[S+]=C(/Cl)ON: +41.9
- COC(=O)OP1OO1 → COC(=O)OP(=O)=O: -77.0
- C=CP1CC1O → C=CP(=C)=CO: +39.2